[3,3] sigmatropic shift, calculated barrier and reaction energy (electronic energies, gas phase; closed-shell steps only)

(barrier, reaction energy; kcal/mol)
C=C=C(C)OC#CC → CC#CCC(C)=C=O: 19.6 ± 0.3, -39.0 ± 0.3
C#CC[C@@](F)(N=C)[C@@H]1CN1C → C=C=CC/N=C(\F)C1CN1C: 30.9 ± 0.8, -4.3 ± 0.8
C=C=C(C)O/C=C/C → CC#CCC(C)C=O: 31.1 ± 0.3, -19.3 ± 0.3
O=C(OC(F)=S)C1=C(Br)CO1 → O=C=C1OCC1(Br)SC(=O)F: 31.1 ± 0.8, 0.5 ± 0.8
S=C1COC1=S → C=C1SSC1=O: 37.0 ± 2.0, -24.1 ± 0.4
CN1C(=O)CCC1=C=C=O → C/N=C1/CCC#CC(=O)O1: 87.1 ± 0.7, 48.3 ± 0.7